Loss of hydrogen chloride, calculated reaction energy (gas phase, electronic energies; products apart; closed-shell steps only; ±0.6 kcal/mol)

reaction energy in kcal/mol
CC1(Cl)CCCC=N1 → C=C1CCCC=N1.Cl: 18.2
C[SiH](C)/C(O)=C(\O)Cl → C[SiH](C)C(O)=C=O.Cl: 15.6
CC(C(=O)Cl)N(C)O → CC(=C=O)N(C)O.Cl: 32.7
C[C@@]1(N2C[SiH2]2)C[C@](F)(Cl)C1 → CC1(N2C[SiH2]2)C=C(F)C1.Cl: 23.9